C=C=COc1ccccc1 with 10 partners: lowest calculated barriers found (electronic energies, gas phase; relative to separate molecules; from a machine-learned potential)

barrier and reaction energy in kcal/mol
phosphaethene → C#CC(CP)Oc1ccccc1   20.0 ± 0.8   -26.4 ± 0.8
silane → C=CC([SiH3])Oc1ccccc1   46.5 ± 0.8   -40.7 ± 0.8
hydroxylamine → [CH2-]/C(=C/Oc1ccccc1)[NH2+]O   22.5 ± 0.8   18.1 ± 0.8
hydrogen fluoride → FC/C=C\Oc1ccccc1   48.8 ± 0.8   -27.5 ± 0.8
hydrazoic acid → C=C1NN=NC1Oc1ccccc1   24.0 ± 0.9   -42.4 ± 0.9
hydrogen cyanide → C=C=CO[C@]12C=C[C@H](C=C1)C=N2   41.4 ± 0.8   21.2 ± 0.9
hydrogen sulfide → C=CC(S)Oc1ccccc1   29.9 ± 2.1   -34.9 ± 0.8
nitrone → CN1CC/C(=C\Oc2ccccc2)O1   10.5 ± 1.0   -48.2 ± 1.0
formic acid → C=C(COc1ccccc1)OC=O   37.2 ± 0.6   -27.4 ± 0.6
methyl vinyl ether → C=C=COC1=C[C@@H]2C=C[C@H]1C[C@@H]2OC   40.0 ± 0.6   3.2 ± 0.6